Computed reactions, easiest found (electronic energies, gas phase; products apart)

CN(O)COC1=NS1
1. CN(O)C=O.N=C=S; activation energy 29.6 ± 0.6 kcal/mol, ΔE = -45.9 ± 0.6 kcal/mol
2. CN(O)CON=C=S; activation energy 43.8 ± 2.1 kcal/mol, ΔE = 9.0 ± 0.6 kcal/mol
3. C=NCOC1=NS1.O; activation energy 63.4 ± 0.6 kcal/mol, ΔE = -20.1 ± 0.6 kcal/mol  (loss of water)
4. C/N=C/OC1=NS1.O; activation energy 64.8 ± 0.6 kcal/mol, ΔE = -24.5 ± 0.6 kcal/mol  (loss of water)